[1,5] hydrogen shift: 6 computed examples (gas phase, electronic energies; closed-shell steps only; ±0.6 kcal/mol)

barrier, reaction energy in kcal/mol
CC(Cl)/C(N)=N/C(N)=O>>CC(Cl)C(=N)/N=C(/N)O  10  +10
C=C/C=C(\S)NN>>C/C=C\C(=S)NN  20  -16
CC1C=C(F)C(Cl)=C1>>CC1=CC(F)=C(Cl)C1  29  -2
CC1C=C(F)C(Cl)=C1>>CC1=CC(Cl)=C(F)C1  31  -1
C#C/C(=C\C)CN>>C=C=C(C=C)CN  50  +2
Cl[SiH2]Cc1ccccc1>>Cl[SiH2]C=C1C=CCC=C1  100  +28